Isomers by computed energy, kJ/mol (electronic energies, gas phase; best shapes found; ±3 kJ/mol)

| isomer | energy |
|---|---|
| C[C@H](NCS)P(F)[C@H](Cl)CN | 0 |
| CP([C@H](Cl)CN)[C@@H](F)NCS | 61 |
| CP(Cl)(=CCN)C(F)NCS | 110 |